Partners for CC1=CC1: lowest computed barriers found (electronic energies, gas phase; relative to separate molecules; from a machine-learned potential)

- nitrone → CN1C[C@@H]2C[C@]2(C)O1 (barrier 7.8 ± 0.6 kcal/mol, reaction energy -51.3 ± 0.6 kcal/mol)
- cyclopentadiene → C[C@@]12C[C@@H]1[C@@H]1C=C[C@H]2C1 (barrier 10.4 ± 0.4 kcal/mol, reaction energy -44.6 ± 0.4 kcal/mol)
- isoprene → CC1=CC[C@@H]2C[C@]2(C)C1 (barrier 14.7 ± 0.4 kcal/mol, reaction energy -68.6 ± 0.4 kcal/mol)
- methylenetrimethylphosphorane → CC12CC1P(C)(C)(C)C2 (barrier 15.2 ± 0.6 kcal/mol, reaction energy -34.8 ± 0.6 kcal/mol)
- pyrrole → C[C@@]12C[C@@H]1[C@@H]1C=C[C@H]2N1 (barrier 20.0 ± 0.7 kcal/mol, reaction energy -20.3 ± 0.6 kcal/mol)
- acetic acid → CC(=O)OC1(C)CC1 (barrier 22.5 ± 0.3 kcal/mol, reaction energy -38.5 ± 0.3 kcal/mol)
- phenol → CC1(C2C=CC=CC2=O)CC1 (barrier 23.3 ± 0.4 kcal/mol, reaction energy -29.7 ± 0.5 kcal/mol)
- dimethylamine → C[NH+](C)C1(C)[CH-]C1 (barrier 23.7 ± 0.5 kcal/mol, reaction energy 19.9 ± 0.5 kcal/mol)
- hydrazine → CC1([NH2+]N)[CH-]C1 (barrier 28.1 ± 0.4 kcal/mol, reaction energy 24.9 ± 0.4 kcal/mol)
- hydroxylamine → CC1([NH2+]O)[CH-]C1 (barrier 29.3 ± 0.4 kcal/mol, reaction energy 25.7 ± 0.4 kcal/mol)
- hydrogen fluoride → CC1(F)CC1 (barrier 39.0 ± 0.3 kcal/mol, reaction energy -37.0 ± 0.3 kcal/mol)
- ethanol → CCOC1(C)CC1 (barrier 40.7 ± 0.3 kcal/mol, reaction energy -40.9 ± 0.3 kcal/mol)